Loss of hydrogen bromide, calculated (gas phase, electronic energies; products apart; closed-shell steps only; ±3 kJ/mol)

reaction energy, barrier in kJ/mol
CC[C@@](F)(Br)C[C@@H](C)O>>Br.CC/C(F)=C/C(C)O  90  218
CC[C@@](F)(Br)C[C@@H](C)O>>Br.C/C=C(\F)CC(C)O  85  215
CO[C@@](S)(Br)S[C@H](C)Cl>>Br.COC(=S)SC(C)Cl  -12  66
OC(Cl)(Cl)Br>>Br.O=C(Cl)Cl  -23  138
O[C@@H]1C[C@]1(O)Br>>Br.O=C1CC1O  102  158
BrC1=NOCSCN1>>Br.C1=NCSCON=1  163  225